Computed reactions, easiest found (electronic energies, gas phase; products apart; ±0.03 eV)

reactant: CC(/N=C\O)N(C)O
product: C/C=N\C=O.CNO
barrier: 1.03 eV
reaction energy: +0.87 eV

reactant: CC(/N=C\O)N(C)O
product: C=NC(C)/N=C\O.O
barrier: 2.47 eV
reaction energy: -0.96 eV

reactant: CC(/N=C\O)N(C)O
product: CC1N=CON1C.O
barrier: 2.49 eV
reaction energy: +0.09 eV

reactant: CC(/N=C\O)N(C)O
product: C.CN(O)/C=N\C=O
barrier: 2.78 eV
reaction energy: +0.20 eV

reactant: CC(/N=C\O)N(C)O
product: C/C=N\CO.C=NO
barrier: 2.78 eV
reaction energy: +1.10 eV

reactant: CC(/N=C\O)N(C)O
product: C/C=N/C=O.CNO
barrier: 3.29 eV
reaction energy: +0.81 eV

reactant: C/C(O)=C(/CN(C)F)N=O
product: C=C(N=O)C(C)=O.CNF
barrier: 1.30 eV
reaction energy: +1.22 eV

reactant: C/C(O)=C(/CN(C)F)N=O
product: CN(F)CC1=NOC1(C)O
barrier: 1.50 eV
reaction energy: +0.18 eV

reactant: C/C(O)=C(/CN(C)F)N=O
product: C=NC/C(N=O)=C(/C)O.F
barrier: 2.13 eV
reaction energy: -1.31 eV

reactant: C/C(O)=C(/CN(C)F)N=O
product: C/N=C\C(N=O)=C(\C)O.F
barrier: 2.34 eV
reaction energy: -0.98 eV